[R]C#C with pyrrole (addition): calculated barriers against R (gas phase, electronic energies; relative to separate molecules; lowest routes found; from a machine-learned potential, ±0.6 kcal/mol)

R = fluoromethyl: C#CCF.c1cc[nH]c1 → C=C(CF)C1C=CN=C1

barrier, kcal/mol
C#CSC.c1cc[nH]c1 → C=C(SC)C1C=CN=C1: 48.6
C#COC(F)(F)F.c1cc[nH]c1 → C=C(OC(F)(F)F)C1C=CN=C1: 48.8
C#CC(F)F.c1cc[nH]c1 → C=C(C(F)F)C1C=CN=C1: 50.1
C#CCF.c1cc[nH]c1 → C=C(CF)C1C=CN=C1: 50.2
C#CC1CO1.c1cc[nH]c1 → C=C([C@H]1C=CN=C1)[C@@H]1CO1: 50.5
C#C[SiH3].c1cc[nH]c1 → C=C([SiH3])C1C=CN=C1: 50.6
C#CC#C.c1cc[nH]c1 → C#CC(=C)C1C=CN=C1: 51.1
C#CCl.c1cc[nH]c1 → C=C(Cl)C1C=CN=C1: 51.2